Lowest calculated barriers found (gas phase, electronic energies; products apart; closed-shell steps only; from a machine-learned potential)

C#CCC(=O)CC1CCC1
* c1coc(CC2CCC2)c1, barrier 245 ± 2 kJ/mol   ΔE = -129 ± 2 kJ/mol
* C=C1CC(=O)C1C1CCC1, barrier 262 ± 9 kJ/mol   ΔE = -43 ± 2 kJ/mol
* C1=COC(CC2CCC2)C=1, barrier 273 ± 2 kJ/mol   ΔE = 171 ± 2 kJ/mol
* C#C/C=C(\O)CC1CCC1, barrier 277 ± 2 kJ/mol   ΔE = 6 ± 2 kJ/mol  ([1,3] hydrogen shift)
* C#CCC(=O)CC=C.C=C, barrier 281 ± 9 kJ/mol   ΔE = 94 ± 2 kJ/mol  (retro-[2+2] cycloaddition)
* C#CC.O=C=CC1CCC1, barrier 359 ± 2 kJ/mol   ΔE = 105 ± 2 kJ/mol


Nc1ccc(CC(=O)CF)cc1
* N=C1C=CC(CC(=O)CF)=CC1, barrier 344 ± 4 kJ/mol   ΔE = 116 ± 4 kJ/mol  (hydrogen shift)
* NC1=CC/C(=C\C(=O)CF)C=C1, barrier 374 ± 4 kJ/mol   ΔE = 109 ± 4 kJ/mol  (hydrogen shift)
* NC1=C[C@@H]2C(=CC1)CC(=O)[C@@H]2F, barrier 376 ± 4 kJ/mol   ΔE = 75 ± 4 kJ/mol
* NC1C=CC(=CC(=O)CF)C=C1, barrier 428 ± 4 kJ/mol   ΔE = 126 ± 4 kJ/mol  ([1,5] hydrogen shift)


N#CCCC(=O)CC#N
* N#C/C=C(/O)CCC#N, barrier 259 ± 3 kJ/mol   ΔE = 20 ± 3 kJ/mol  ([1,3] hydrogen shift)
* N#CCCC(=O)C=C=N, barrier 271 ± 3 kJ/mol   ΔE = 70 ± 3 kJ/mol
* N#CC1C(=N)CCC1=O, barrier 285 ± 3 kJ/mol   ΔE = 13 ± 3 kJ/mol
* C=C=N.N#CCC=C=O, barrier 326 ± 3 kJ/mol   ΔE = 229 ± 3 kJ/mol
* N#CCC1(O)CC=C=N1, barrier 363 ± 3 kJ/mol   ΔE = 317 ± 9 kJ/mol
* N=C1CC(=O)CC=C=N1, barrier 373 ± 3 kJ/mol   ΔE = 160 ± 3 kJ/mol
* N#CCC(=O)CC=C=N, barrier 393 ± 3 kJ/mol   ΔE = 106 ± 3 kJ/mol


COP(=O)(CC(=O)CS)OC
* COP(=O)(CC1(O)CS1)OC, barrier 165 ± 3 kJ/mol   ΔE = 40 ± 3 kJ/mol
* C=P(OC)(OC)OC(=O)CS, barrier 232 ± 3 kJ/mol   ΔE = 177 ± 3 kJ/mol  ([1,3] shift of a group)
* COP(O)(=CC(=O)CS)OC, barrier 257 ± 3 kJ/mol   ΔE = 114 ± 3 kJ/mol  ([1,3] hydrogen shift)
* C=S.COP(=O)(CC=O)OC, barrier 339 ± 9 kJ/mol   ΔE = 144 ± 3 kJ/mol